Addition, calculated (electronic energies, gas phase; relative to separate molecules; closed-shell steps only)

(reaction energy, barrier; kcal/mol)
- CBC.CC(=O)C1=CC1 → CB(C)[C@@H]1C[C@H]1C(C)=O: -66.7 ± 0.6, 0.6 ± 0.6
- C=[N+](C)[O-].SC1=CC1 → CN(O)CSC1=CC1: -20.9 ± 0.6, 6.0 ± 0.6
- C=P.OC1=CC1 → O=C1CC1CP: -47.8 ± 0.4, 15.1 ± 0.4
- C=CO.OB(O)C1=CC1 → O=CCC1(B(O)O)CC1: -54.2 ± 0.6, 19.2 ± 0.6
- C#CCC1=CC1.Oc1ccccc1 → C#CCC1(C2C=CC=CC2=O)CC1: -31.5 ± 0.5, 24.2 ± 0.5
- C1=CCC=C1.N#CCC1=CC1 → N=C(CC1=CC1)C1C=CC=C1: -7.0 ± 0.8, 34.6 ± 0.8
- CC1=CC1.F → CC1(F)CC1: -37.0 ± 0.3, 39.0 ± 0.3
- FC(F)C1=CC1.c1cc[nH]c1 → FC(F)C1=C[C@@H]1[C@H]1C=CNC1: 0.2 ± 0.8, 40.4 ± 0.8
- Nc1ccccc1.SC1=CC1 → NC1=CC=CC[C@@H]1[C@@H]1C=C1S: 7.1 ± 0.8, 41.2 ± 0.9
- C#[N+][O-].ClC1=CC1 → C=[N+]([O-])C1(Cl)C=C1: -24.5 ± 0.5, 43.9 ± 0.5
- NC(=O)C1=CC1.c1ccncc1 → NC(=O)C1=C[C@@H]1[C@@H]1C=CC=NC1: 7.9 ± 0.8, 45.1 ± 0.8
- C1=C(C2CO2)C1.c1ccncc1 → C1=CN[C@@H]([C@H]2C/C2=C2/CO2)C=C1: 0.4 ± 0.9, 49.1 ± 0.8
- CS.CS(=O)C1=CC1 → C[S+](O)[C-]1CC1CS: -17.7 ± 0.6, 50.9 ± 0.6
- BrC1=CC1.C1=CCC=C1 → BrC1=C[C@@H]1[C@H]1C=CCC1: -21.2 ± 0.6, 52.1 ± 0.6
- CN.NCC1=CC1 → NCC1(CN)CC1: -50.8 ± 0.5, 69.4 ± 0.5